Computed reactions and their energies (gas phase, electronic energies; relative to the pair in contact; products in contact; closed-shell steps only; ±0.6 kcal/mol)

# C=[O+]C.FCC1CC1
  COCCC[CH+]CF   energy change -4 kcal/mol
  C=O.CF.[CH2+]C1CC1   energy change 9 kcal/mol
# CC(=O)NCC(=O)OC(C)=O.[Cl-]
  CC(=N)[O-].CC(=O)OC(=O)CCl   energy change 47 kcal/mol
# C=CCF.C=[O+]C
  C[OH+]CC/C=C\F   energy change -21 kcal/mol
  C=[O+]CCCCF   energy change -16 kcal/mol
  C=C[CH2+].C=O.CF   energy change 19 kcal/mol
  C=CC[O+]=C.CF   energy change 0 kcal/mol
# FCc1cccs1.[Br-]
  FC/C([S-])=C/C=C\Br   energy change 32 kcal/mol
  Br.FCC#C/C=C\[S-]   energy change 63 kcal/mol
  Br.C#C/C=C(\[S-])CF   energy change 64 kcal/mol
  FC=C=C/C=C\S.[Br-]   energy change 48 kcal/mol
# O=[N+]([O-])CF.[CH2-]C#N
  N#CC[N+]([O-])([O-])CF   energy change -5 kcal/mol
  N#CCC[N+](=O)[O-].[F-]   energy change -25 kcal/mol
  N#CC[O-].O=NCF   energy change -18 kcal/mol
  C=C=NCF.O=N[O-]   energy change -10 kcal/mol
# C=CCC(=O)OC(C)=O.C[C+](C)C
  C=CCC(=O)O/C(C)=[O+]/C(C)(C)C   energy change -9 kcal/mol
# C#CCCC(=O)OC(C)=O.[BH4-]
  B.C#CCCC(=O)[O-].CC=O   energy change 12 kcal/mol
  C#CCCC=O.[BH3-]OC(C)=O   energy change -27 kcal/mol
# C=[O+]C.CC#CCF
  C=C=C(CF)C[OH+]C   energy change -18 kcal/mol
# FCC(F)(F)F.O=N[O-]
  O=NOCC(F)(F)F.[F-]   energy change 12 kcal/mol
  O=NOC(F)(F)CF.[F-]   energy change 27 kcal/mol
  F.FC=C(F)F.O=N[O-]   energy change 14 kcal/mol
# C#CCF.[Br-]
  C#CCBr.[F-]   energy change 32 kcal/mol
  C#C[CH-]Br.F   energy change 26 kcal/mol
  C=C=CF.[Br-]   energy change 1 kcal/mol
# C=C[O-].CC(=O)OC(=O)CC(F)(F)F
  C=C([O-])OC(=O)CC(F)(F)F.C=CO   energy change -7 kcal/mol
  CC(=O)O/C([O-])=C\C(F)(F)F.CC=O   energy change -24 kcal/mol
# CC(=O)OCC(=O)OC(C)=O.[CH2-]C#N
  CC(=O)[O-].CC1(CC#N)OCC(=O)O1   energy change -34 kcal/mol
  CC#N.CC(=O)O/C=C(/[O-])OC(C)=O   energy change -18 kcal/mol
  CC(=O)OC[C-](OCC#N)OC(C)=O   energy change 35 kcal/mol